Calculated reactions, lowest barriers found (electronic energies, gas phase; reactants and products apart; from a machine-learned potential)

reaction, reaction energy, barrier (kcal/mol)
C#CC(=O)OC#N -> C#CC(=O)N=C=O | -24.9 ± 0.5 | 40.0 ± 0.6
C=CC(=C)OC.C=[N+]=[N-] -> C=C(OC)C1CCN=N1 | -35.1 ± 0.6 | 13.1 ± 0.6
C=CC(=C)OC.C=[N+]=[N-] -> C=CC1(OC)CCN=N1 | -31.5 ± 0.6 | 19.7 ± 0.6
C=CC(=C)OC.C=[N+]=[N-] -> C=CC1(OC)CN=NC1 | -28.2 ± 0.6 | 21.8 ± 0.6
C=CC(=C)OC.C=[N+]=[N-] -> C=CC1(OC)CN1N=C | 0.6 ± 0.6 | 31.0 ± 0.6
C=CC(=C)OC.C=[N+]=[N-] -> C=NN1CC1C(=C)OC | -2.0 ± 0.6 | 33.2 ± 0.6
C=CC(=C)OC.C=[N+]=[N-] -> C#[N+][N-]C(C)C(=C)OC | 5.4 ± 0.6 | 38.4 ± 0.6
OC1(S)C=C1Br -> C=C(Br)C(=O)S | -47.6 ± 0.4 | 22.7 ± 0.5
OC1(S)C=C1Br -> O=C(S)/C=C/Br | -48.8 ± 0.4 | 25.3 ± 0.4
OC1(S)C=C1Br -> C=C(Br)C(O)=S | -44.9 ± 0.4 | 27.9 ± 0.4
OC1(S)C=C1Br -> OC(=S)/C=C/Br | -48.5 ± 0.4 | 28.1 ± 0.4
OC1(S)C=C1Br -> C#CC(O)(S)Br | -11.2 ± 0.4 | 33.8 ± 0.5
OC1(S)C=C1Br -> O=C1C=C1Br.S | 4.6 ± 0.4 | 40.6 ± 0.4
C1=CCC=C1.[N-]=[N+]=CCN -> NC[C@@H]1N=N[C@@H]2CC=C[C@H]12 | -37.6 ± 0.7 | 14.7 ± 0.7
C1=CCC=C1.[N-]=[N+]=CCN -> NC[C@@H]1N=N[C@H]2C=CC[C@H]21 | -38.0 ± 0.7 | 17.6 ± 0.7
C1=CCC=C1.[N-]=[N+]=CCN -> NC/C=[N+]1\[N-][C@@H]2C=C[C@H]1C2 | -3.0 ± 0.7 | 25.4 ± 0.7
C/N=C(\S)NS.OC1=NNC1 -> CN(/C(S)=N\S)C1(O)CNN1 | -13.1 ± 0.8 | 27.0 ± 0.8
C/N=C(\S)NS.OC1=NNC1 -> C=N[C@@](S)(NS)[C@@]1(O)CNN1 | -2.4 ± 0.8 | 44.3 ± 0.8
C=NC(=S)C=N.COC1SC1=O -> C=NC(=S)[C@@H]1N[C@@H](OC)C(=S)O1 | -31.5 ± 0.8 | 4.6 ± 0.8
C=NC(=S)C=N.COC1SC1=O -> C=N/C(=C/N)SSC(=C=O)OC | -21.1 ± 0.8 | 38.3 ± 2.2
C=NC(=S)C=N.COC1SC1=O -> C=N/C([S-])=C/[NH2+]COC1SC1=O | 0.0 ± 0.8 | 42.0 ± 2.2
CCON(C)C(O)Cl -> CCON(C)C=O.Cl | 1.4 ± 0.6 | 10.1 ± 0.6
CCON(C)C(O)Cl -> CCONC.O=CCl | 15.0 ± 0.6 | 39.4 ± 0.6
CCON(C)C(O)Cl -> C=NC(O)Cl.CCO | -12.7 ± 0.6 | 59.6 ± 0.6
CCON(C)C(O)Cl -> C=C.CN(O)C(O)Cl | 18.9 ± 0.6 | 68.2 ± 0.6
C=CC(=C)C.C=[N+]=[N-] -> C=C(C)C1CCN=N1 | -33.8 ± 0.6 | 14.6 ± 0.6
C=CC(=C)C.C=[N+]=[N-] -> C=CC1(C)CCN=N1 | -33.6 ± 0.6 | 15.4 ± 0.6
C=CC(=C)C.C=[N+]=[N-] -> C=C(C)C1CN=NC1 | -33.4 ± 0.6 | 16.2 ± 0.6
C=CC(=C)C.C=[N+]=[N-] -> C=CC1(C)CN=NC1 | -30.5 ± 0.6 | 20.7 ± 0.6
C=CC(=C)C.C=[N+]=[N-] -> C=NN1CC1C(=C)C | -2.5 ± 0.6 | 28.0 ± 0.6
C=CC(=C)C.C=[N+]=[N-] -> C=CC1(C)CN1N=C | -1.9 ± 0.6 | 28.0 ± 0.6